Computed reactions, easiest found (electronic energies, gas phase; products apart; closed-shell steps only)

Start: N#CC1CSC1
→ C=CC#N.C=S: barrier 242 ± 9 kJ/mol   ΔE = 119 ± 2 kJ/mol  (retro-[2+2] cycloaddition)
→ C=CCSC#N: barrier 300 ± 9 kJ/mol   ΔE = 21 ± 2 kJ/mol
→ N#C[C-]1C[SH+]C1: barrier 301 ± 2 kJ/mol   ΔE = 300 ± 2 kJ/mol  (hydrogen shift)
→ C1=NC12CSC2: barrier 366 ± 9 kJ/mol   ΔE = 169 ± 2 kJ/mol

Start: NC[C@H]1[C@@H]2CCC[C@H]12
→ NCC=C1CCCC1: barrier 299 ± 9 kJ/mol   ΔE = -20 ± 2 kJ/mol
→ C=C[C@H]1CCC[C@H]1N: barrier 313 ± 2 kJ/mol   ΔE = -14 ± 2 kJ/mol
→ NCCC1C=CCC1: barrier 321 ± 2 kJ/mol   ΔE = -19 ± 2 kJ/mol
→ N/C=C/C1CCCC1: barrier 324 ± 2 kJ/mol   ΔE = -32 ± 2 kJ/mol
→ N/C=C\C1CCCC1: barrier 342 ± 2 kJ/mol   ΔE = -32 ± 2 kJ/mol

Start: CC(F)C1=CCC1
→ C=CC(=C)C(C)F: barrier 154 ± 2 kJ/mol   ΔE = -39 ± 2 kJ/mol  (ring opening)
→ C=CC1=CCC1.F: barrier 241 ± 2 kJ/mol   ΔE = 47 ± 2 kJ/mol  (loss of hydrogen fluoride)
→ C/C=C1/C=CC1.F: barrier 297 ± 2 kJ/mol   ΔE = 56 ± 2 kJ/mol  (loss of hydrogen fluoride)
→ C/C=C1\C=CC1.F: barrier 298 ± 3 kJ/mol   ΔE = 57 ± 2 kJ/mol  (loss of hydrogen fluoride)
→ C#CC(C)F.C=C: barrier 335 ± 9 kJ/mol   ΔE = 146 ± 2 kJ/mol  (retro-[2+2] cycloaddition)